Calculated relative energies of isomers, kcal/mol (gas phase, no zero-point energy; best shapes found; from a machine-learned potential, ±0.6 kcal/mol)

C[Se]CCP(C)(C)=O  0.0
CP(C)CC[Se](C)=O  63.0
CP(C)C[CH-][Se+](C)O  81.8
[CH2-][Se+](O)CCP(C)C  83.0

CNC(=C=S)CC(=O)Cl  0.0
C/N=C(\O)CC(Cl)=C=S  6.6
CN1C(=C=S)CC1(O)Cl  18.6
C=NC(O)(Cl)CC#CS  21.1

ClC1=N[C@@]23C[C@@]12OCO3  0.0
ClC1=NC2=CC1OCO2  5.5
Cl[C@@]12N=C3OCO[C@@H]1[C@H]32  6.2

CB1CSCC(C)N1  0.0
C=C(C)NB(C)SC  3.2
C=C(C)NB(C)CS  18.1
CC(C)=[NH+][B-]1(C)CS1  23.4